Easiest reactions found, calculated (gas phase, electronic energies; relative to separate molecules; from a machine-learned potential, ±0.9 kcal/mol)

From C=CC(O)SC.Cc1c[nH]sc1=O

| product | barrier (kcal/mol) | reaction energy (kcal/mol) |
|---|---|---|
| CS[C@H](O)CC[C@@]1(C)C=NSC1=O | 32.5 | -24.0 |
| CS/C(O)=C\C[C@H]1NSC(=O)[C@@H]1C | 36.5 | -16.6 |
| CS/C(O)=C\CC1(O)SNC=C1C | 45.4 | -0.9 |
| CS[C@H](O)[C@H](C)Cc1c[nH]sc1=O | 88.9 | -25.0 |